Calculated barriers for different R in [R]C([O-])CC(=C)C#N ([1,2] hydrogen shift) (gas phase, electronic energies; closed-shell steps only; lowest routes found; ±0.7 kcal/mol)

R = isopropyl: C=C(C#N)CC([O-])C(C)C → C=C(C#N)C[C-](O)C(C)C

| R | barrier (kcal/mol) | reaction energy (kcal/mol) |
|---|---|---|
| carboxy | 47.4 | +2.6 |
| isopropyl | 57.2 | +34.5 |
| H | 58.0 | +33.5 |
| methyl | 58.3 | +31.9 |
| methylsulfonyl | 59.3 | +25.0 |